Loss of hydrogen fluoride: 6 computed examples (electronic energies, gas phase; products apart; closed-shell steps only; ±0.6 kcal/mol)

reaction energy in kcal/mol
CCCN(C)C(F)=S>>CN1CCCC1=S.F  -5.4
CC(C)SC(O)(F)Cl>>CC(C)SC(=O)Cl.F  -8.6
C=CC(CC)C(=C)F>>C#CC(C=C)CC.F  26.6
C/C(=C\N)C(O)(F)CS>>C/C(=C\N)C(=O)CS.F  6.6
C=C(/C=C/F)/C=N/C>>C#CC(=C)/C=N/C.F  27.2
C[C@H](CF)[C@@H](O)NO>>C=C(C)C(O)NO.F  11.7